Computed reactions and their energies (gas phase, no zero-point energy; machine-learned potential, ±2 kJ/mol)

**CCN/N=C\C=N**
→ CC/N=N/C=C\N: ΔE +3 kJ/mol  ([1,5] hydrogen shift)